Calculated reactions (gas phase, electronic energies; relative to the pair in contact; machine-learned potential)

From CC(=O)O.N#C[O-]

| product | barrier (kJ/mol) | kind |
|---|---|---|
| N=C(O)CC(=O)[O-] | 209 ± 2 |  |
| C/C([O-])=N\C(=O)O | 219 ± 2 |  |
| C=C([O-])O.N#CO | 331 ± 2 |  |
| N#COCC(=O)[O-].[H][H] | 438 ± 2 |  |

* * *

From C=[N+]([O-])[O-].CP(C)c1ccc[nH]1

| product | barrier (kJ/mol) | kind |
|---|---|---|
| C=N[O-].CP(C)(=O)c1ccc[nH]1 | 167 ± 4 | substitution at oxygen |

* * *

From C1=C(Cc2ccccc2)C1.C=[N+]([O-])[O-]

| product | barrier (kJ/mol) | kind |
|---|---|---|
| O=NC[C@H]1C[C@]1([O-])Cc1ccccc1 | 69 ± 4 |  |
| C=C(C=O)Cc1ccccc1.C=N[O-] | 147 ± 4 |  |